Calculated reactions, lowest barriers found (gas phase, electronic energies; reactants and products apart; ±4 kJ/mol)

From CC/N=C(\C)NOCC

| product | barrier (kJ/mol) | reaction energy (kJ/mol) |
|---|---|---|
| CC=O.CCNC(C)=N | 158 | -144 |

From C[C@H]1N[C@@H]2CN12.N#CCOC=O

| product | barrier (kJ/mol) | reaction energy (kJ/mol) |
|---|---|---|
| C[C@H]1N(C=O)[C@@H]2CN12.N#CCO | 123 | -19 |
| C[C@@H]1N2C[C@H]2N1[C@@H](O)OCC#N | 148 | -25 |
| C[C@@H]1N2C[C@H]2N1C(=N)COC=O | 187 | -85 |